Isomers, calculated energies in kJ/mol (gas phase, no zero-point energy; best shapes found; machine-learned potential, ±2 kJ/mol)

C=C1BOC(=S)N=C1 < S=C1NC2C=C2BO1 < N=C1OBC2=CC2S1 < SC1=NC2C=C2BO1
0, 131, 147, 157

CC1(N)CNC=N1 < CC(=N)CNC=N < CC1(N)CN[C]N1 < CC1([N-]C=N)C[NH2+]1
0, 29, 97, 243